Computed reactions and their energies (gas phase, electronic energies; relative to separate molecules; ±4 kJ/mol)

reactant: C=C(OC)[CH:3]=[CH2:4].O=P(O)(O)OC([CH3:1])=[O:2]
product: C=C(OC)[CH2:3][CH2:4][O:2]C(OP(=O)(O)O)=[CH2:1]
bonds: broken C1–H5; formed O2–C4, H5–C3
reaction energy: 41 kJ/mol

reactant: C=[CH:4]C(OC)=[CH2:3].CC(=O)O[P:1](O)(O)=[O:2]
product: C=[C:4]=C(OC)[CH2:3][P:1](O)(O)(OC(C)=O)[OH:2]
bonds: broken C4–H5; formed P1–C3, O2–H5
reaction energy: 163 kJ/mol